Isomers by computed energy, kcal/mol (gas phase, electronic energies; best shapes found; from a machine-learned potential, ±0.6 kcal/mol)

isomer,energy
CC(O)CC(=S)OP,0
C[C@@H](O)[C@]1(OP)CS1,12
C/C(O)=C(/CS)OP,15
C[C@@H](O)[C@H](C=S)OP,16

---

isomer,energy
CC(C(=O)O)C(C)(C)N,0
COC(=O)CC(C)(C)N,9
CO/C(O)=C/C(C)(C)N,32
CO/C(O)=[C-]/C(C)(C)[NH3+],98

---

isomer,energy
NC1CN=C(CO)O1,0
NC(O)CN=C=CO,39
NC(O)C[NH+]=C=C[O-],46

---

isomer,energy
C=CC(=C)[SiH](C)N,0
C[SiH](N)C1=CCC1,9
C/C=C1/C[Si]1(C)N,16
C=C/C(C)=[Si](/C)N,17